Calculated reactions, lowest barriers found (gas phase, electronic energies; relative to separate molecules; products apart, ions in contact; closed-shell steps only; machine-learned potential)

product, reaction energy, barrier (kcal/mol)

CC1CC(C)(C)N1C
C/C=N/C.C=C(C)C	13.2 ± 0.6	62.1 ± 2.1
C/C=N\C.C=C(C)C	16.8 ± 0.6	67.1 ± 2.1
C=CC.CN=C(C)C	14.8 ± 0.6	75.6 ± 2.1

---

C#CCCC#N.Oc1ccccc1
N#CCCC1=C[C@@H]2C=C[C@@]1(O)C=C2	-5.4 ± 0.9	37.8 ± 0.9
C#CCCC1=N[C@H]2C=C[C@@H]1C=C2O	25.2 ± 0.9	50.2 ± 0.9
C#CCCC(=N)Oc1ccccc1	-6.1 ± 0.9	50.2 ± 0.9

---

O=C(CF)O[O-]
[O-]C1(CF)OO1	8.9 ± 0.4	10.7 ± 0.4
O=C1COO1.[F-]	15.1 ± 0.4	22.0 ± 0.4
[O-]/C(=C\F)OO	13.6 ± 0.4	23.9 ± 0.5
[O-]/C(=C/F)OO	13.6 ± 0.5	29.7 ± 0.4

---

N#CC1=C(/N=C/N)CN1
C=C(/N=C/N)C(=N)C#N	-14.7 ± 0.6	31.5 ± 0.6
N#C[C@H]1N2C[C@]12/N=C/N	17.0 ± 0.6	73.4 ± 2.1

---

N#CCOC(F)(F)F.O=CO
N=C(COC(F)(F)F)OC=O	-4.4 ± 0.8	21.6 ± 0.8
OC(O)N=C=COC(F)(F)F	28.6 ± 0.8	48.1 ± 0.8
O=C/N=C(\O)COC(F)(F)F	-10.9 ± 0.8	58.6 ± 0.8

---

CCNC1=CSC1CC
CC/C=C(/C=S)NCC	-1.0 ± 0.6	26.4 ± 0.6
C=C.CCNC1=CSC1	29.4 ± 0.6	62.0 ± 0.6
CC/N=C1/CSC1CC	-5.8 ± 0.6	73.1 ± 0.6